Isomers, calculated energies in eV (electronic energies, gas phase; best shapes found)

isomer,energy
C[C@]12CC[C@@H]3C[C@@]1(C)N2S3,0.00
C[C@H]1CCC=C[C@@]1(C)N=S,0.99 ± 0.09
C=CCC/C=C\C(C)=N\S,1.10 ± 0.09

isomer,energy
CB1CNC1,0.00
C[BH-]1C=[NH+]C1,0.28 ± 0.02
C=BCNC,0.80 ± 0.02